CC/C=C\C=O with 5 partners: lowest calculated barriers found (gas phase, electronic energies; relative to separate molecules; ±0.5 kcal/mol)

- hydroxyborane → CCCC(BO)C=O (barrier 13 kcal/mol, reaction energy -31 kcal/mol)
- 2-methoxybutadiene → CC[C@H]1CC=C(OC)C[C@H]1C=O (barrier 23 kcal/mol, reaction energy -41 kcal/mol)
- ammonia → CC/C=C\C(N)O (barrier 35 kcal/mol, reaction energy -7 kcal/mol)
- phosphine → CCC(P)CC=O (barrier 45 kcal/mol, reaction energy -21 kcal/mol)
- pyrrole → C/C=C/[C@H](C=O)[C@@H]1CC=CN1 (barrier 45 kcal/mol, reaction energy 1 kcal/mol)